[1,2] hydrogen shift: 22 computed examples (electronic energies, gas phase; closed-shell steps only)

barrier, reaction energy in kcal/mol
C[Si](C)(C)C/C=N/O>>C[Si](C)(C)C/C=[NH+]/[O-]  56.8 ± 0.6  12.5 ± 0.6
OC/C=N\O>>[O-]/[NH+]=C\CO  57.1 ± 0.3  7.6 ± 0.3
C/C(=N\O)C(C)C>>C/C(=[NH+]\[O-])C(C)C  55.1 ± 0.5  11.1 ± 0.5
CC(C)C1=CNCS1>>CC(C)C1[C]NCS1  56.8 ± 0.6  26.2 ± 0.6
COC/C(CC(F)(F)F)=N\O>>COC/C(CC(F)(F)F)=[NH+]\[O-]  56.4 ± 0.8  10.9 ± 0.8
CC#C/C(C)=N\O>>CC#C/C(C)=[NH+]\[O-]  56.5 ± 0.5  10.9 ± 0.5
O/N=C\COC(F)(F)F>>ON[C]COC(F)(F)F  76.7 ± 0.6  37.4 ± 0.6
O/N=C(\Br)CC(F)F>>[O-]/[NH+]=C(\Br)CC(F)F  60.0 ± 0.6  15.3 ± 0.6
C/C(=N\O)C1CC1>>C/C(=[NH+]\[O-])C1CC1  55.6 ± 0.5  10.5 ± 0.5
C/C(CC#N)=N\O>>C/C(CC#N)=[NH+]\[O-]  57.4 ± 0.5  12.1 ± 0.5
C/C(CN)=N/O>>C/C(CN)=[NH+]/[O-]  54.8 ± 0.4  9.7 ± 0.4
CC(C)C/C=N/O>>CC(C)C/C=[NH+]/[O-]  57.6 ± 0.5  12.1 ± 0.5
CC/C(S)=N\O>>CC/C(S)=[NH+]\[O-]  56.8 ± 0.4  10.5 ± 0.4
C=CCC/C=N\O>>C=CCC[C]NO  77.0 ± 0.5  41.1 ± 0.5
CCC/C(=N\O)C(=O)OC>>CCC/C([NH+]=O)=C(\[O-])OC  54.5 ± 0.7  4.8 ± 0.7
O=C(O)C/C(Cc1cccs1)=N\O>>O=C(O)C/C(Cc1cccs1)=[NH+]\[O-]  57.0 ± 0.9  10.7 ± 0.9
N[C@H]1CN[C@@H](N)C1=S>>N[C@@H]1NCC(=[NH2+])[C@@H]1[S-]  27.3 ± 0.6  11.2 ± 0.6
CC(C)/C(Cc1cccs1)=N\O>>CC(C)/C(Cc1cccs1)=[NH+]\[O-]  55.5 ± 0.8  9.7 ± 0.8
C/C=C([SiH3])/C(F)=C/N>>C/C=C(\[SiH3])C(F)[C]N  61.2 ± 0.6  30.0 ± 0.6
C/C(=N\O)C1CCC1>>C/C(=[NH+]\[O-])C1CCC1  55.4 ± 0.6  10.8 ± 0.6
NC/C(=N/O)C(F)F>>NC/C(=[NH+]/[O-])C(F)F  61.0 ± 0.6  7.8 ± 0.6
C=C(CCC)C(C)C#CNC>>C=C(CCC)/C(C)=C\[C]NC  61.4 ± 0.8  8.9 ± 0.8